[R]C1CCC1: calculated barriers against R (gas phase, no zero-point energy; closed-shell steps only; lowest routes found)

R = methyl: CC1CCC1 → C=CCCC

| R | barrier (kcal/mol) | reaction energy (kcal/mol) |
|---|---|---|
| methyl | 69.1 ± 2.0 | -3.3 ± 0.2 |
| dimethylamino | 70.6 ± 0.5 | -0.7 ± 0.5 |
| hydroxy | 74.7 ± 0.2 | -1.9 ± 0.2 |
| chloro | 77.1 ± 0.3 | -1.8 ± 0.3 |
| bromo | 77.3 ± 2.0 | -2.2 ± 0.3 |
| ethyl | 77.7 ± 2.0 | -3.1 ± 0.2 |
| isopropyl | 78.0 ± 2.0 | -2.5 ± 0.3 |
| fluoro | 79.1 ± 0.3 | -0.5 ± 0.3 |
| trifluoromethyl | 79.4 ± 2.1 | -3.1 ± 0.6 |